Calculated reactions (gas phase, no zero-point energy; products apart; machine-learned potential)

reactant: CCS[C:1](/N=C(/C)C[OH:3])=[O:2]
product: CCS[C:1]1([OH:2])N=C(C)C[O:3]1
bonds: broken O3-H4; formed C1-O3, O2-H4
reaction energy: +0.19 ± 0.03 eV
barrier: 1.71 ± 0.03 eV

reactant: CCSC(/N=C(/C)[CH2:2]O)=[O:1]
product: CCS/C(=N/C(C)=[CH:2]\O)[OH:1]
bonds: broken C2-H3; formed O1-H3
reaction energy: +0.48 ± 0.03 eV
barrier: 1.74 ± 0.03 eV

reactant: O=CC1=[CH:4]CO[C@@:3]12C[C@@H:2]2[CH3:1]
product: O=CC1=[C:3](C[CH:2]=[CH2:1])OC[CH2:4]1
bonds: broken C1-H5, C2-C3; formed C4-H5
reaction energy: -0.59 ± 0.02 eV
barrier: 1.98 ± 0.02 eV

reactant: C[C@H]1[CH2:1][C@@:2]12O[CH2:3]C=C2C=O
product: CC([CH3:1])[c:2]1o[cH:3]cc1C=O
bonds: broken C1-C2, C3-H4; formed C1-H4
reaction energy: -1.35 ± 0.02 eV
barrier: 2.31 ± 0.02 eV

reactant: C[C@@H:1]1C[C@:2]12O[CH2:3]C=C2C=O
product: C[CH2:1]C[c:2]1o[cH:3]cc1C=O
bonds: broken C1-C2, C3-H4; formed C1-H4
reaction energy: -1.31 ± 0.02 eV
barrier: 2.37 ± 0.02 eV

reactant: C[C@H:1]1[CH2:2][C@@:3]12OCC=C2C=O
product: C[C:1]([CH3:2])=[C:3]1OCC=C1C=O
bonds: broken C1-H4, C2-C3; formed C2-H4
reaction energy: -0.49 ± 0.02 eV
barrier: 2.64 ± 0.09 eV

reactant: C[C@H:1]1[CH2:2][C@@:3]12OCC=C2C=O
product: C[C:1](=[CH2:2])[CH:3]1OCC=C1C=O
bonds: broken C1-H4, C2-C3; formed C3-H4
reaction energy: -0.29 ± 0.02 eV
barrier: 2.74 ± 0.09 eV

reactant: C[C@H]1C[C@@:1]12[O:2]CC=[C:3]2[CH:4]=O
product: CC1C[C:1]1=[C:3]=CC[OH:2].[O+]#[C-:4]
bonds: broken C1-O2, C3-C4, C4-H5; formed O2-H5
reaction energy: +1.46 ± 0.02 eV
barrier: 4.47 ± 0.02 eV

reactant: CC1=C(BCN)[CH2:1][NH:2]1
product: CC(C(BCN)=[CH2:1])=[NH:2]
bonds: broken C1-N2
reaction energy: -0.28 ± 0.02 eV
barrier: 1.25 ± 0.02 eV

reactant: NCBC1=C([CH3:1])[NH:2]C1
product: NC/[BH-]=C1\C[NH2+:2]C1=[CH2:1]
bonds: broken C1-H3; formed N2-H3
reaction energy: +1.61 ± 0.02 eV
barrier: 4.14 ± 0.02 eV